Computed reactions, easiest found (gas phase, electronic energies; products apart, ions in contact; closed-shell steps only)

Reactant: NN=C=C(Br)CCCl
Product: Br.N=NC#CCCCl
Barrier: 1.71 ± 0.02 eV
Reaction energy: 1.31 ± 0.02 eV

Reactant: NN=C=C(Br)CCCl
Product: N[NH+]1[C-]=C(Br)CC1Cl
Barrier: 2.80 ± 0.09 eV
Reaction energy: 1.56 ± 0.02 eV

Reactant: CC1C=NC(=O)C(=O)O1
Product: C/C=C/N=C=O.O=C=O
Barrier: 1.92 ± 0.03 eV
Reaction energy: -1.08 ± 0.03 eV

Reactant: CC1C=NC(=O)C(=O)O1
Product: C/C=C\N=C=O.O=C=O
Barrier: 2.03 ± 0.03 eV
Reaction energy: -1.11 ± 0.03 eV

Reactant: CC1C=NC(=O)C(=O)O1
Product: CC1C=NC(=O)O1.[C-]#[O+]
Barrier: 2.05 ± 0.03 eV
Reaction energy: -0.35 ± 0.03 eV

Reactant: CC1C=NC(=O)C(=O)O1
Product: C=C/C=N\C(=O)C(=O)O
Barrier: 2.59 ± 0.03 eV
Reaction energy: 0.09 ± 0.03 eV

Reactant: CSC(=C=C(C)C)CBr
Product: C=C(SC)C(Br)=C(C)C
Barrier: 1.93 ± 0.09 eV
Reaction energy: -0.45 ± 0.03 eV

Reactant: CSC(=C=C(C)C)CBr
Product: C=S.CC(C)C#CCBr
Barrier: 2.05 ± 0.03 eV
Reaction energy: 1.37 ± 0.03 eV

Reactant: CSC(=C=C(C)C)CBr
Product: C=C(C)C#CCBr.CS
Barrier: 2.76 ± 0.09 eV
Reaction energy: 1.14 ± 0.03 eV

Reactant: CSC(=C=C(C)C)CBr
Product: CC(C)=C(C)C(=S)CBr
Barrier: 3.44 ± 0.09 eV
Reaction energy: -0.57 ± 0.03 eV

Reactant: CSC(=C=C(C)C)CBr
Product: CC1(C)C=C(CBr)SC1
Barrier: 4.05 ± 0.03 eV
Reaction energy: -1.31 ± 0.03 eV

Reactant: COC1=COCCC1
Product: C=C.C=C(C=O)OC
Barrier: 2.41 ± 0.01 eV
Reaction energy: 1.14 ± 0.01 eV

Reactant: COC1=COCCC1
Product: C=CCC(C=O)OC
Barrier: 3.17 ± 0.01 eV
Reaction energy: 0.31 ± 0.01 eV

Reactant: COC1=COCCC1
Product: CO/C=C1\CCCO1
Barrier: 5.27 ± 0.01 eV
Reaction energy: 0.21 ± 0.01 eV

Reactant: NCC(N)(Cl)CN
Product: NCC(=[NH2+])CN.[Cl-]
Barrier: 0.80 ± 0.02 eV
Reaction energy: 0.46 ± 0.02 eV

Reactant: NCC(N)(Cl)CN
Product: Cl.N=C(CN)CN
Barrier: 1.08 ± 0.02 eV
Reaction energy: 0.89 ± 0.02 eV

Reactant: NCC(N)(Cl)CN
Product: Cl.N/C=C(\N)CN
Barrier: 1.08 ± 0.02 eV
Reaction energy: 0.95 ± 0.02 eV

Reactant: NCC(N)(Cl)CN
Product: NC[C@@H](N)[C@@H](N)Cl
Barrier: 2.24 ± 0.02 eV
Reaction energy: 0.14 ± 0.02 eV

Reactant: NCC(N)(Cl)CN
Product: Cl.N/C=C(/N)CN
Barrier: 3.70 ± 0.02 eV
Reaction energy: 1.06 ± 0.02 eV

Reactant: NCC(N)(Cl)CN
Product: N=CC(N)(Cl)CN.[H][H]
Barrier: 4.80 ± 0.02 eV
Reaction energy: 1.48 ± 0.02 eV

Reactant: C[C@@H]1[C@H]2C(=S)N=CN12
Product: C[C@H]1N=CN=C2S[C@@H]21
Barrier: 1.12 ± 0.02 eV
Reaction energy: 0.39 ± 0.02 eV

Reactant: C[C@@H]1[C@H]2C(=S)N=CN12
Product: C/C=C/N=C\N=C=S
Barrier: 1.59 ± 0.09 eV
Reaction energy: -0.50 ± 0.02 eV

Reactant: C[C@@H]1[C@H]2C(=S)N=CN12
Product: C[C@@H]1SC2=NC=N[C@H]21
Barrier: 1.76 ± 0.09 eV
Reaction energy: -0.04 ± 0.02 eV